Computed reactions, easiest found (gas phase, electronic energies; relative to separate molecules; products apart, ions in contact; closed-shell steps only)

Reactant: CCSC(C)C(=O)CC
Product: C/C=C(\O)C(C)SCC
Reaction energy: 0.39 ± 0.03 eV
Barrier: 3.33 ± 0.03 eV

Reactant: CCSC(C)C(=O)CC
Product: C=C.CCC(=O)C(C)S
Reaction energy: 1.12 ± 0.03 eV
Barrier: 3.34 ± 0.03 eV

Reactant: CCSC(C)C(=O)CC
Product: CC=C=O.CCSCC
Reaction energy: 1.38 ± 0.03 eV
Barrier: 3.82 ± 0.03 eV

Reactant: C#COC(C)C(C)(C)N
Product: C=C=O.C=CC(C)(C)N
Reaction energy: -0.57 ± 0.03 eV
Barrier: 1.40 ± 0.03 eV

Reactant: C#COC(C)C(C)(C)N
Product: C#CO.C=CC(C)(C)N
Reaction energy: 0.89 ± 0.03 eV
Barrier: 2.41 ± 0.03 eV

Reactant: C#COC(C)C(C)(C)N
Product: C[C@H]1O[C]CC[C@@]1(C)N
Reaction energy: 0.24 ± 0.03 eV
Barrier: 2.98 ± 0.03 eV

Reactant: CC1=CC2CN12.[O-]c1c[nH+]oc1
Product: C[C@]1([C@H]2ON=CC2=O)C[C@@H]2CN21
Reaction energy: -2.79 ± 0.04 eV
Barrier: 0.53 ± 0.04 eV

Reactant: NC1(CCO)CC1=O
Product: C=C([O-])C(=[NH2+])CCO
Reaction energy: -0.41 ± 0.02 eV
Barrier: 0.37 ± 0.02 eV

Reactant: NC1(CCO)CC1=O
Product: C=C1OC1(N)CCO
Reaction energy: -0.14 ± 0.02 eV
Barrier: 0.53 ± 0.02 eV

Reactant: NC1(CCO)CC1=O
Product: C=C(N)CCO.[C-]#[O+]
Reaction energy: -1.07 ± 0.02 eV
Barrier: 1.45 ± 0.02 eV

Reactant: NC1(CCO)CC1=O
Product: NC1CCOC(=O)C1
Reaction energy: -2.12 ± 0.02 eV
Barrier: 2.32 ± 0.02 eV

Reactant: NC1(CCO)CC1=O
Product: C=CC1(N)CC1=O.O
Reaction energy: 0.59 ± 0.02 eV
Barrier: 3.10 ± 0.03 eV

Reactant: C=CC(=O)C(C)(N)CCC
Product: C=C[C@]1(O)N[C@@]1(C)CCC
Reaction energy: 0.87 ± 0.03 eV
Barrier: 2.82 ± 0.03 eV

Reactant: C=CC(=O)C(C)(N)CCC
Product: CCC[C@]1(C)N[C@H](C)C1=O
Reaction energy: 0.14 ± 0.03 eV
Barrier: 3.14 ± 0.03 eV

Reactant: C=CC(=O)C(C)(N)CCC
Product: C=CC=O.CC/C=C(\C)N
Reaction energy: 1.00 ± 0.03 eV
Barrier: 3.32 ± 0.03 eV

Reactant: C=CC(=O)C(C)(N)CCC
Product: C=CC(=O)/C(C)=C/CC.N
Reaction energy: 0.54 ± 0.03 eV
Barrier: 3.49 ± 0.03 eV

Reactant: C=CC(=O)C(C)(N)CCC
Product: CC[C@H]1CCC(=O)[C@]1(C)N
Reaction energy: -0.86 ± 0.03 eV
Barrier: 3.89 ± 0.03 eV

Reactant: C=CC(=O)C(C)(N)CCC
Product: C=CC(=O)C(C)=N.CCC
Reaction energy: 0.75 ± 0.03 eV
Barrier: 4.42 ± 0.03 eV

Reactant: CC1(F)CC=NN1OOCl
Product: CC1(F)CC=N[N+]1=O.[O-]Cl
Reaction energy: -0.18 ± 0.03 eV
Barrier: 0.45 ± 0.03 eV

Reactant: CO/C=C(/C)CNCO
Product: C=O.CO/C=C(/C)CN
Reaction energy: 0.83 ± 0.03 eV
Barrier: 1.79 ± 0.03 eV

Reactant: CO/C=C(/C)CNCO
Product: C=NC/C(C)=C\OC.O
Reaction energy: 0.55 ± 0.03 eV
Barrier: 2.45 ± 0.03 eV

Reactant: CO/C=C(/C)CNCO
Product: CO[C@H]1OCNC[C@H]1C
Reaction energy: -0.79 ± 0.03 eV
Barrier: 2.67 ± 0.03 eV

Reactant: CO/C=C(/C)CNCO
Product: CO[C@H]1[C@@H](C)CN[C@@H]1O
Reaction energy: -0.78 ± 0.03 eV
Barrier: 4.22 ± 0.03 eV

Reactant: N=C1C=CC1Br
Product: N=C=C/C=C/Br
Reaction energy: 0.04 ± 0.02 eV
Barrier: 1.35 ± 0.02 eV

Reactant: N=C1C=CC1Br
Product: N#C/C=C\CBr
Reaction energy: -1.04 ± 0.02 eV
Barrier: 3.32 ± 0.02 eV

Reactant: N=C1C=CC1Br
Product: NC1=CC=C1Br
Reaction energy: 1.60 ± 0.02 eV
Barrier: 4.36 ± 0.02 eV